[R]C=CC=O with phosphaethene (addition): calculated barriers for 5 substituents R (electronic energies, gas phase; relative to separate molecules; lowest routes found; ±3 kJ/mol)

R = amino: C=P.N/C=C/C=O → C=PO/C=C\CN

R,barrier / kJ/mol,reaction energy / kJ/mol
2-hydroxyethyl,134,-105
methyl,129,-106
amino,117,-70
difluoromethyl,134,-132
phenoxy,123,-100